Calculated reactions, lowest barriers found (gas phase, electronic energies; reactants and products apart; closed-shell steps only)

**CS(=O)/C=C\C#N.[SiH4]**
→ C[S+]([CH-]CC#N)O[SiH3]: barrier 34.5 ± 0.6 kcal/mol, reaction energy -30.8 ± 0.6 kcal/mol
→ CS(=O)CC=C=N[SiH3]: barrier 44.4 ± 0.6 kcal/mol, reaction energy -25.3 ± 0.6 kcal/mol

**N#C/C=C\C=O.[SiH4]**
→ N#CC/C=C\O[SiH3]: barrier 32.7 ± 0.6 kcal/mol, reaction energy -43.5 ± 0.5 kcal/mol
→ N#C/C=C\CO[SiH3]: barrier 37.1 ± 0.5 kcal/mol, reaction energy -40.8 ± 0.5 kcal/mol
→ N#CC([SiH3])/C=C\O: barrier 41.4 ± 0.5 kcal/mol, reaction energy -23.3 ± 0.5 kcal/mol
→ O=CCC=C=N[SiH3]: barrier 48.4 ± 0.5 kcal/mol, reaction energy -19.4 ± 0.5 kcal/mol
→ O=C/C=C\C=N\[SiH3]: barrier 53.1 ± 0.5 kcal/mol, reaction energy -21.1 ± 0.5 kcal/mol
→ N=C=CC([SiH3])C=O: barrier 57.9 ± 0.5 kcal/mol, reaction energy -4.7 ± 0.5 kcal/mol
→ N#CC/C=C/O[SiH3]: barrier 60.3 ± 0.5 kcal/mol, reaction energy -43.3 ± 0.5 kcal/mol

**CC/C=C/C#N.Oc1ccccc1**
→ CC[C@H]1[C@H](C#N)[C@@H]2C=C[C@@]1(O)C=C2: barrier 36.8 ± 0.9 kcal/mol, reaction energy +5.3 ± 0.9 kcal/mol
→ CCC[C@H](C#N)[C@H]1C=CC=CC1=O: barrier 39.6 ± 0.9 kcal/mol, reaction energy -2.6 ± 0.9 kcal/mol
→ CC[C@H]1C=C=N[C@@H]2C=C(O)C=C[C@@H]21: barrier 59.8 ± 0.9 kcal/mol, reaction energy +50.9 ± 0.9 kcal/mol
→ CC[C@H]1C=C=N[C@@H]2C=CC=C(O)[C@@H]21: barrier 62.6 ± 0.9 kcal/mol, reaction energy +49.6 ± 0.9 kcal/mol

**COC1OCCSS1**
→ C=COC(OC)[SH]=S: barrier 57.0 ± 0.6 kcal/mol, reaction energy +39.0 ± 0.6 kcal/mol
→ COC(=S)OCCS: barrier 66.9 ± 2.1 kcal/mol, reaction energy -0.3 ± 0.6 kcal/mol
→ COCCSSC=O: barrier 73.8 ± 0.6 kcal/mol, reaction energy -2.0 ± 0.6 kcal/mol
→ C=CSSC(O)OC: barrier 77.7 ± 0.6 kcal/mol, reaction energy +8.5 ± 0.6 kcal/mol

**N#C/C=C/CF.c1ccoc1**
→ N#C[C@H]1[C@H](CF)[C@H]2C=C[C@@H]1O2: barrier 19.9 ± 0.8 kcal/mol, reaction energy -13.6 ± 0.8 kcal/mol
→ FC[C@H]1C=C=N[C@H]2C=CO[C@@H]12: barrier 40.1 ± 0.8 kcal/mol, reaction energy +28.9 ± 0.8 kcal/mol
→ N#C[C@H](/C=C/F)[C@@H]1C=COC1: barrier 44.0 ± 0.8 kcal/mol, reaction energy -4.1 ± 0.8 kcal/mol
→ FC[C@H]1C=C=N[C@H]2OC=C[C@H]21: barrier 47.5 ± 0.8 kcal/mol, reaction energy +28.7 ± 0.8 kcal/mol
→ FC[C@H]1C=C=N[C@@H]2OC=C[C@H]12: barrier 48.8 ± 0.8 kcal/mol, reaction energy +28.7 ± 0.8 kcal/mol
→ FCC=C=C=NC1C=COC1: barrier 60.5 ± 0.8 kcal/mol, reaction energy +38.4 ± 0.8 kcal/mol
→ FCC=C=C=NC1CC=CO1: barrier 61.5 ± 0.8 kcal/mol, reaction energy +33.9 ± 0.8 kcal/mol

**C=CC(c1ccccc1)c1ccc(C(F)(F)F)cc1**
→ C/C=C(/c1ccccc1)c1ccc(C(F)(F)F)cc1: barrier 82.9 ± 1.4 kcal/mol, reaction energy -6.3 ± 1.3 kcal/mol

**N#C/C=C/C(=O)O.NN**
→ N#CCC(NN)C(=O)O: barrier 26.5 ± 0.6 kcal/mol, reaction energy -22.4 ± 0.6 kcal/mol
→ N=C(/C=C/C(=O)O)NN: barrier 50.9 ± 0.6 kcal/mol, reaction energy -17.9 ± 0.6 kcal/mol

**NC(=O)C(c1ccccc1)c1ccccc1**
→ N=C=O.c1ccc(Cc2ccccc2)cc1: barrier 86.4 ± 1.1 kcal/mol, reaction energy +15.4 ± 1.1 kcal/mol